Isomers by computed energy, kJ/mol (gas phase, no zero-point energy; best shapes found)

NC1=C2OCCP2CC1  0
C/C=C(/N)C1=PCCO1  18 ± 3
NC1CCP2=CCOC=21  240 ± 9